Calculated reactions, lowest barriers found (electronic energies, gas phase; products apart)

reaction, reaction energy, barrier (kcal/mol)
CSC#CO/C(Cl)=C/S -> CS1#CC=1C(S)C(=O)Cl | -1.1 ± 0.6 | 40.0 ± 0.6
CSC#CO/C(Cl)=C/S -> CSC=C=O.SC#CCl | 3.2 ± 0.6 | 44.9 ± 0.7
CSC#CO/C(Cl)=C/S -> CSC#C/[O+]=C(\Cl)C[S-] | 49.0 ± 2.1 | 49.2 ± 2.1
CSC#CO/C(Cl)=C/S -> CC(=C=S)O/C(Cl)=C/S | -21.8 ± 0.6 | 64.0 ± 2.1